Lowest calculated barriers found (gas phase, electronic energies; reactants and products apart)

reaction, barrier, reaction energy (eV)
C=C(CO)[C@H](C)[C@H]([SiH3])OCF>>C=C(CO)C(C)C[SiH2]OCF,2.29 ± 0.03,-1.84 ± 0.03
C=C(CO)[C@H](C)[C@H]([SiH3])OCF>>C=C(CO)[C@H](C)[C@@H](OC)[SiH2]F,2.30 ± 0.03,-1.84 ± 0.03
C=C(CO)[C@H](C)[C@H]([SiH3])OCF>>C/C=C(/C)CO.FCOC=[SiH2],3.01 ± 0.03,1.90 ± 0.03
C=C(CO)[C@H](C)[C@H]([SiH3])OCF>>C=C(CO)C(C)C=[SiH2].OCF,3.17 ± 0.03,1.45 ± 0.03
C=C(CO)[C@H](C)[C@H]([SiH3])OCF>>C=C(C)[C@H](C)[C@@H](OCF)[SiH2]O,3.30 ± 0.03,-1.87 ± 0.03
C=C(CO)[C@H](C)[C@H]([SiH3])OCF>>C=C[C@H](C)[C@H]([SiH3])OCF.C=O,4.01 ± 0.03,0.93 ± 0.03
CC(F)(CS)CC=O>>C[C@]1(F)CS[C@H](O)C1,1.81 ± 0.02,-0.35 ± 0.02
CC(F)(CS)CC=O>>C/C(=C/C=O)CS.F,2.64 ± 0.02,0.68 ± 0.02
CC(F)(CS)CC=O>>C=C(CS)CC=O.F,2.66 ± 0.02,0.82 ± 0.02
CC(F)(CS)CC=O>>C/C(F)=C/S.C=CO,2.81 ± 0.02,1.47 ± 0.02
CC(F)(CS)CC=O>>CC(F)(/C=C/O)CS,3.07 ± 0.02,0.44 ± 0.02
CC(F)(CS)CC=O>>CC(C)(F)CSC=O,3.27 ± 0.03,-0.33 ± 0.02
CC(C)OC(C)C=S>>C/C=C/S.CC(C)=O,1.68 ± 0.02,0.07 ± 0.02
CC(C)OC(C)C=S>>C[C@H]1C[C@H](S)[C@@H](C)O1,2.45 ± 0.02,-0.79 ± 0.02
CC(C)OC(C)C=S>>C=COC(C)C.C=S,2.95 ± 0.02,1.18 ± 0.02
CC(C)OC(C)C=S>>C=CC.CC(O)C=S,3.03 ± 0.02,0.70 ± 0.02
CC(C)OC(C)C=S>>CC(C)O.CC=C=S,3.08 ± 0.02,0.73 ± 0.02
C=C=C(N)CS.CCSC1=NC1>>C=C=C(CS)NC1=NC1.CCS,1.97 ± 0.04,0.10 ± 0.04
C=C=C(N)CS.CCSC1=NC1>>C=C[C@](N)(CS)[C@@]1(SCC)C=N1,1.99 ± 0.04,-1.14 ± 0.04
C=C=C(N)CS.CCSC1=NC1>>C=C=C(N)CSC1=NC1.CCS,2.26 ± 0.04,0.08 ± 0.04
O=COC(=O)CCO>>O=C=CCO.O=CO,1.77 ± 0.01,1.15 ± 0.01
O=COC(=O)CCO>>O=C=O.O=CCCO,2.34 ± 0.01,-0.36 ± 0.01
O=COC(=O)CCO>>C=CC(=O)OC=O.O,2.47 ± 0.02,0.60 ± 0.01
O=COC(=O)CCO>>O=COC1(O)CCO1,2.48 ± 0.02,0.59 ± 0.01
O=COC(=O)CCO>>O=CO/C(O)=C/CO,3.41 ± 0.01,0.77 ± 0.01
C=NC1=C(C)CCCC1C>>C=C1CCCC(C)/C1=N/C,1.58 ± 0.03,0.04 ± 0.03
C=NC1=C(C)CCCC1C>>C=CCCCC(C)=C=NC,2.83 ± 0.03,1.33 ± 0.03
C=NC1=C(C)CCCC1C>>C[C@H]1CCC[C@@H]2CCN=C21,3.23 ± 0.03,-0.89 ± 0.03
C=NC1=C(C)CCCC1C>>C=N[C@]12C[C@H]1CCC[C@@H]2C,3.48 ± 0.09,0.64 ± 0.03